Partners for CP(C)CC(=O)F: lowest calculated barriers found (gas phase, electronic energies; reactants and products apart; closed-shell steps only; from a machine-learned potential, ±0.7 kcal/mol)

| partner | products | barrier (kcal/mol) | reaction energy (kcal/mol) |
|---|---|---|---|
| hydrogen sulfide | CP(C)CC(O)(F)S | 42 | 0 |
| silane | CP(C)CC=O.F[SiH3] | 39 | -30 |
| hydrazine | CP(C)CC(O)(F)NN | 29 | -11 |
| formonitrile oxide | CP(C)C=C=O.O/N=C\F | 49 | +4 |
| ethanol | CCOC(=O)CP(C)C.F | 28 | -10 |
| pyrrole | CP(C)C[C@@]1(F)O[C@H]2C=C[C@@H]1N2 | 32 | +22 |
| trimethylamine | CF.CN(C)C(=O)CP(C)C | 70 | -2 |
| hydrogen cyanide | CP(C)/C=C(/F)OC=N | 45 | +16 |
| imidazole | CP(C)CC(O)(F)n1ccnc1 | 55 | -4 |
| diazomethane | CP(C)CC1(F)CN=NO1 | 16 | -1 |
| methanethiol | CSC(=O)CP(C)C.F | 33 | -6 |
| acetic acid | CC(=O)OC(O)(F)CP(C)C | 15 | -3 |
| ammonia | CP(C)CC(N)=O.F | 22 | -7 |
| isoprene | CC1=CCC(F)(CP(C)C)OC1 | 35 | -15 |
| pyridine | CP(C)C[C@@]1(F)O[C@H]2C=C[C@@H]1C=N2 | 44 | +24 |